Computed reactions, easiest found (gas phase, electronic energies; reactants and products apart; from a machine-learned potential)

Reactions of C#CCOC(C)C(=O)F
* C=C=C.CC(=O)C(=O)F, energy change 4 ± 1 kcal/mol; barrier 45 ± 1 kcal/mol
* C#CCOC(C)=C=O.F, energy change 41 ± 1 kcal/mol; barrier 68 ± 1 kcal/mol  (loss of hydrogen fluoride)
* C[C@H]1OC=C=C[C@]1(O)F, energy change 21 ± 1 kcal/mol; barrier 70 ± 1 kcal/mol
* C[C@H]1OC=C=C[C@@]1(O)F, energy change 21 ± 1 kcal/mol; barrier 71 ± 1 kcal/mol
* C[C@H]1OC=C=CO[C@@H]1F, energy change 22 ± 1 kcal/mol; barrier 72 ± 1 kcal/mol
* C#CCO/C(C)=C(/O)F, energy change 26 ± 1 kcal/mol; barrier 83 ± 1 kcal/mol  ([1,3] hydrogen shift)

Reactions of CS/N=C\N=O
* C#N.CSN=O, energy change -4 ± 2 kcal/mol; barrier 42 ± 2 kcal/mol  (loss of hydrogen cyanide)
* C=[S+]N/C=N/[O-], energy change 34 ± 2 kcal/mol; barrier 59 ± 2 kcal/mol  ([1,3] hydrogen shift)
* CSN=C=NO, energy change -4 ± 2 kcal/mol; barrier 63 ± 2 kcal/mol  ([1,3] hydrogen shift)

Reactions of CC1=C(O)C1(O)C(=O)Cl
* CC(=C=O)/C(O)=C(\O)Cl, energy change -14 ± 1 kcal/mol; barrier 28 ± 1 kcal/mol
* CC1=C(O)C1=O.Cl.[C-]#[O+], energy change 11 ± 1 kcal/mol; barrier 36 ± 1 kcal/mol
* CC1=C(C(=O)Cl)C1=O.O, energy change 5 ± 1 kcal/mol; barrier 44 ± 1 kcal/mol  (loss of water)
* CC(=C=O)C(O)C(=O)Cl, energy change -28 ± 1 kcal/mol; barrier 64 ± 1 kcal/mol

Reactions of C=C(N)C(Cl)Cl.C=NCC(=S)Cl
* C=NCC(S)(Cl)CC(=N)C(Cl)Cl, energy change -22 ± 1 kcal/mol; barrier 10 ± 1 kcal/mol  (addition)
* C=NCC(S)(Cl)CC(N)=C(Cl)Cl, energy change -24 ± 1 kcal/mol; barrier 15 ± 1 kcal/mol  (addition)
* C=N/C=C(\Cl)SC(C)(N)C(Cl)Cl, energy change -21 ± 1 kcal/mol; barrier 23 ± 1 kcal/mol  (addition)
* CC(N)(/C=N/CC(=S)Cl)C(Cl)Cl, energy change -26 ± 1 kcal/mol; barrier 58 ± 2 kcal/mol  (addition)

Reactions of CC1(SS)CO1.N=C(Cl)C1CN1
* C[C@](O)(CN1C[C@H]1C(=N)Cl)SS, energy change -31 ± 1 kcal/mol; barrier 52 ± 1 kcal/mol

Reactions of C/C=C(\S)OCC(C)C
* CC(C)CO.CC=C=S, energy change 19 ± 1 kcal/mol; barrier 36 ± 1 kcal/mol
* C=C(C)C.CCC(=O)S, energy change -6 ± 1 kcal/mol; barrier 41 ± 1 kcal/mol
* CCC(=S)OCC(C)C, energy change -17 ± 1 kcal/mol; barrier 49 ± 1 kcal/mol
* C/C=C(/O)S.C=C(C)C, energy change 12 ± 1 kcal/mol; barrier 68 ± 1 kcal/mol
* CC#CS.CC(C)CO, energy change 30 ± 1 kcal/mol; barrier 76 ± 1 kcal/mol
* CC(C)[C@H]1O[C@@H](S)[C@@H]1C, energy change -3 ± 1 kcal/mol; barrier 78 ± 2 kcal/mol